Computed reactant, transition state and product (electronic energies, gas phase; ±3 kJ/mol)

COC(S)=C=C(C)CN → COC(=S)/C=C(/C)CN ([1,3] hydrogen shift)

Reactant (Å):
C 0.07 -2.22 -2.05
O -1.08 -1.43 -2.35
C -1.22 -0.34 -1.54
S -2.72 0.49 -2.00
C -0.41 0.03 -0.58
C 0.38 0.47 0.37
C 1.50 1.44 0.13
C 0.20 -0.01 1.80
N -0.11 1.13 2.66
H 0.06 -3.03 -2.77
H 0.97 -1.63 -2.15
H 0.01 -2.62 -1.04
H -2.48 1.56 -1.24
H 1.49 1.79 -0.90
H 2.46 0.97 0.33
H 1.40 2.29 0.80
H -0.55 -0.80 1.82
H 1.15 -0.43 2.14
H -1.05 1.44 2.49
H -0.07 0.85 3.64

Transition state (Å), 153 kJ/mol above it:
C -0.02 -2.32 -1.45
O -1.23 -1.64 -1.80
C -1.28 -0.35 -1.52
S -2.65 0.60 -1.94
C -0.30 0.51 -1.06
C 0.41 0.70 0.07
C 1.39 1.83 0.20
C 0.20 -0.14 1.31
N -0.20 0.72 2.43
H -0.07 -3.29 -1.93
H 0.84 -1.75 -1.81
H 0.05 -2.44 -0.37
H -1.31 1.45 -1.58
H 1.48 2.36 -0.75
H 2.37 1.45 0.49
H 1.07 2.52 0.98
H -0.52 -0.93 1.10
H 1.15 -0.61 1.59
H -1.13 1.09 2.27
H -0.25 0.18 3.28

Product (Å), at -103 kJ/mol:
C 0.50 -1.67 -2.65
O -0.84 -1.41 -2.25
C -1.09 -0.57 -1.24
S -2.63 -0.41 -0.72
C 0.05 0.21 -0.74
C 0.33 0.49 0.54
C 1.49 1.36 0.90
C -0.46 -0.02 1.71
N -1.34 1.06 2.18
H 0.46 -2.55 -3.28
H 0.90 -0.83 -3.24
H 1.14 -1.85 -1.79
H 0.72 0.60 -1.50
H 1.97 1.79 0.02
H 2.24 0.80 1.46
H 1.14 2.17 1.55
H -1.00 -0.93 1.44
H 0.23 -0.26 2.52
H -2.11 1.14 1.53
H -1.73 0.81 3.08

Changing bonds at start, saddle and product (Å; atoms numbered as listed): S4–H13 1.34, 1.63, 3.59; C5–H13 2.66, 1.48, 1.08


C=C1C=C(OC)SCC1 → C=C1C[CH-][S+]=C(OC)C1 (hydrogen shift)

Reactant (Å):
C 1.23 1.83 1.19
C 0.30 0.95 0.79
C 0.50 0.12 -0.38
C -0.34 -0.85 -0.79
O -0.22 -1.58 -1.92
C 0.82 -1.21 -2.81
S -1.79 -1.37 0.05
C -1.43 -0.63 1.66
C -1.01 0.83 1.52
H 1.08 2.45 2.06
H 2.16 1.95 0.65
H 1.40 0.30 -0.95
H 0.69 -1.84 -3.69
H 0.72 -0.16 -3.09
H 1.80 -1.38 -2.37
H -0.64 -1.21 2.14
H -2.34 -0.73 2.23
H -0.93 1.29 2.51
H -1.79 1.36 0.97

Transition state (Å), 258 kJ/mol above it:
C 0.98 1.98 0.70
C 0.22 0.88 0.80
C 0.58 -0.45 0.20
C -0.38 -1.07 -0.65
O -0.19 -1.55 -1.88
C 0.77 -0.87 -2.68
S -1.86 -1.40 0.11
C -1.40 -0.73 1.64
C -1.06 0.75 1.60
H 0.70 2.89 1.20
H 1.89 1.98 0.11
H 1.62 -0.52 -0.13
H 0.62 -1.23 -3.70
H 0.61 0.21 -2.63
H 1.78 -1.11 -2.36
H 0.15 -1.05 1.26
H -2.07 -1.06 2.43
H -0.92 1.13 2.61
H -1.85 1.34 1.13

Product (Å), at 197 kJ/mol:
C 1.03 1.80 0.36
C 0.46 0.68 0.84
C 0.91 -0.70 0.42
C -0.17 -1.38 -0.38
O 0.08 -1.80 -1.66
C 0.18 -0.73 -2.60
S -1.77 -1.21 0.06
C -1.84 -0.18 1.36
C -0.69 0.70 1.79
H 0.66 2.78 0.63
H 1.88 1.75 -0.31
H 1.81 -0.66 -0.18
H 0.39 -1.19 -3.57
H -0.75 -0.17 -2.64
H 1.00 -0.05 -2.34
H 1.11 -1.29 1.31
H -2.71 -0.30 1.98
H -0.33 0.36 2.77
H -1.05 1.72 1.93

Bond lengths, start to saddle to product (Å; atoms in order): C8–H16 1.09, 1.63, 3.15; C3–H16 3.08, 1.30, 1.09


CC1=C(O)[C@@H](C)[C@@]12CN[C@H]2S → CC1=C(O)[C@@H](C)[C@@]12C[NH2+][C@H]2[S-] ([1,3] hydrogen shift)

Reactant (Å):
C 0.85 -0.32 2.26
C -0.08 -0.15 1.12
C -1.39 0.11 0.97
O -2.45 0.29 1.79
C -1.39 0.18 -0.53
C -1.78 1.50 -1.15
C 0.13 -0.11 -0.38
C 1.26 0.77 -0.96
N 2.06 -0.46 -1.16
C 0.83 -1.26 -1.13
S 0.95 -2.93 -0.46
H 1.13 -1.36 2.42
H 1.78 0.24 2.10
H 0.41 0.05 3.19
H -2.17 0.19 2.70
H -1.92 -0.65 -1.00
H -1.56 1.51 -2.22
H -2.85 1.68 -1.03
H -1.24 2.32 -0.68
H 1.71 1.50 -0.30
H 0.96 1.25 -1.90
H 2.60 -0.52 -2.01
H 0.37 -1.40 -2.12
H 1.68 -2.58 0.60

Transition state (Å), 119 kJ/mol above it:
C -0.79 -0.18 2.43
C 0.10 -0.04 1.24
C 1.42 -0.13 1.03
O 2.53 -0.36 1.76
C 1.38 0.10 -0.45
C 1.88 -1.03 -1.34
C -0.17 0.22 -0.22
C -1.15 -0.63 -1.04
N -1.85 0.60 -1.53
C -0.90 1.49 -0.74
S -2.12 2.31 0.30
H -0.24 -0.55 3.29
H -1.25 0.77 2.68
H -1.60 -0.88 2.22
H 2.27 -0.46 2.69
H 1.82 1.05 -0.76
H 1.65 -0.84 -2.39
H 1.43 -1.98 -1.04
H 2.96 -1.13 -1.24
H -1.82 -1.27 -0.47
H -0.70 -1.21 -1.85
H -1.91 0.74 -2.53
H -0.29 2.16 -1.34
H -2.72 1.16 -0.72

Product (Å), at 63 kJ/mol:
C -0.80 -0.20 2.45
C 0.08 -0.05 1.27
C 1.41 -0.12 1.05
O 2.52 -0.34 1.78
C 1.36 0.14 -0.43
C 1.88 -0.96 -1.33
C -0.19 0.24 -0.19
C -1.15 -0.64 -1.01
N -1.87 0.57 -1.56
C -0.92 1.53 -0.67
S -1.89 2.47 0.42
H -0.24 -0.57 3.31
H -1.26 0.76 2.70
H -1.61 -0.90 2.25
H 2.27 -0.43 2.70
H 1.78 1.11 -0.72
H 1.65 -0.76 -2.38
H 1.45 -1.92 -1.06
H 2.96 -1.05 -1.25
H -1.83 -1.25 -0.42
H -0.71 -1.22 -1.81
H -1.84 0.68 -2.56
H -0.33 2.10 -1.38
H -2.81 0.72 -1.19

Bond lengths, start to saddle to product (Å; atoms in order): S11–H24 1.34, 1.66, 2.56; N9–H24 2.77, 1.31, 1.02